Lowest calculated barriers found (gas phase, electronic energies; products apart; closed-shell steps only)

product, reaction energy, barrier (kJ/mol)

# CN[C@@H](CBr)[C@@H](C)F
CN[C@@](C)(Br)[C@@H](C)F	-27 ± 2	209 ± 2
Br.C=C(NC)C(C)F	+60 ± 2	251 ± 2  (loss of hydrogen bromide)
C/C=C(/CBr)NC.F	+49 ± 2	255 ± 2  (loss of hydrogen fluoride)
C=CC(CBr)NC.F	+80 ± 2	261 ± 2  (loss of hydrogen fluoride)
C[NH2+][C@@H]([CH-]Br)[C@@H](C)F	+255 ± 2	276 ± 2  ([1,3] hydrogen shift)


# CC(=O)NC1C=CCC1
CC1=N[C@@H]2CCC[C@@H]2O1	-13 ± 3	325 ± 3
CC1=N[C@@H]2CC[C@@H](C2)O1	+9 ± 3	333 ± 3
C=CCC/C=N/C(C)=O	+96 ± 3	333 ± 9
CC/C=C\C=N\C(C)=O	+78 ± 3	392 ± 3
C=CC/C=C\NC(C)=O	+64 ± 3	394 ± 9


# NC1=CC[C@@H](S)C[C@H]1N
N[C@H]1[C@H](N)C[C@H]2C[C@@H]1S2	+38 ± 3	272 ± 9
C=C[C@@H](N)[C@H](N)CC=S	+113 ± 3	276 ± 3
N[C@]12CC[C@@H](S)C[C@H]1N2	+55 ± 3	290 ± 3
NC1=CC=CCC1N.S	+74 ± 3	295 ± 3  (loss of hydrogen sulfide)
N=C1CC[C@@H](S)C[C@H]1N	-8 ± 3	299 ± 3  ([1,3] hydrogen shift)
C/C=C(/N)C(N)CC=S	+88 ± 3	322 ± 3
CC(N)/C(N)=C\CC=S	+87 ± 3	348 ± 3
CC(S)C/C=C(/N)C=N	+54 ± 3	448 ± 3


# CC/C(CO)=C(\Br)NC
Br.CCC(=C=NC)CO	+89 ± 3	125 ± 3  (loss of hydrogen bromide)
C=C(CC)C(O)(Br)NC	-30 ± 3	243 ± 3  ([1,3] shift of a group)
CCC(CO)/C(Br)=N/C	-51 ± 3	253 ± 3  ([1,3] hydrogen shift)
CC[C@@]1([C@@H](Br)NC)CO1	+25 ± 3	317 ± 3
C=O.CC/C=C(\Br)NC	+77 ± 3	338 ± 3  (loss of formaldehyde)